Calculated reactions, lowest barriers found (electronic energies, gas phase; reactants and products apart; closed-shell steps only)

reaction, barrier, reaction energy (eV)
CO/C(C)=C(\Cl)SN -> COC(C)(N)C(=S)Cl | 2.36 ± 0.09 | -0.48 ± 0.02
CO/C(C)=C(\Cl)SN -> C=C(OC)C(=S)Cl.N | 2.47 ± 0.09 | 0.29 ± 0.02
CO/C(C)=C(\Cl)SN -> CC(=O)C(C)(Cl)SN | 3.10 ± 0.03 | -1.11 ± 0.02
CO/C(C)=C(\Cl)SN -> C=C=C(Cl)SN.CO | 3.46 ± 0.02 | 1.44 ± 0.02
C=NC(C)([SiH3])/C(C)=N/OCP -> C=NC(C)([SiH3])/C(C)=N/O.C=P | 2.38 ± 0.03 | 0.72 ± 0.03
C=NC(C)([SiH3])/C(C)=N/OCP -> C=N[C@@](C)([SiH3])[C@@H](C)N=O.C=P | 2.68 ± 0.03 | 1.46 ± 0.03
CPO[C@@H](C)[C@H]1SCO[C@@H]1C -> C=C[C@H](SCO)[C@H](C)OPC | 2.92 ± 0.03 | 0.57 ± 0.03
CPO[C@@H](C)[C@H]1SCO[C@@H]1C -> C/C=C(/SCO)C(C)OPC | 3.45 ± 0.03 | 0.58 ± 0.03
CPO[C@@H](C)[C@H]1SCO[C@@H]1C -> C=O.CPO[C@@H](C)[C@H]1S[C@@H]1C | 3.50 ± 0.04 | 1.11 ± 0.03
CPO[C@@H](C)[C@H]1SCO[C@@H]1C -> CS[C@@H]1[C@H](C)OP(C)O[C@@H]1C | 3.67 ± 0.04 | -1.23 ± 0.03
C/N=C(/O)S.O=C(Br)CCl -> Br.C/N=C(\S)OC(=O)CCl | 1.39 ± 0.03 | 0.09 ± 0.03
C/N=C(/O)S.O=C(Br)CCl -> C/N=C(/O)SC(O)(Br)CCl | 1.87 ± 0.03 | -0.30 ± 0.03
C/N=C(/O)S.O=C(Br)CCl -> C/N=C(\S)OC(O)(Br)CCl | 1.92 ± 0.03 | -0.20 ± 0.03
C/N=C(/O)S.O=C(Br)CCl -> C=N[C@@](O)(S)[C@](O)(Br)CCl | 2.27 ± 0.03 | 0.01 ± 0.03
N#CNC(O)S.ONC1(F)CS1 -> N=C(N[C@@H](O)S)ON[C@]1(F)CS1 | 1.91 ± 0.04 | -1.04 ± 0.04
N#CNC(O)S.ONC1(F)CS1 -> N=C(N[C@@H](O)S)N(O)[C@@]1(F)CS1 | 2.20 ± 0.04 | -0.97 ± 0.04
C=C=C(O)C1C[SiH2]1 -> C=C=C=CC[SiH2]O | 1.15 ± 0.02 | -1.82 ± 0.02
C=C=C(O)C1C[SiH2]1 -> C=C[C@@]1(O)[C@H]2C[Si@H]21 | 1.70 ± 0.02 | -0.57 ± 0.02
C=C=C(O)C1C[SiH2]1 -> C=CC(=O)C1C[SiH2]1 | 1.81 ± 0.02 | -1.28 ± 0.02